Loss of bromide, calculated barrier (electronic energies, gas phase; relative to separate molecules; from a machine-learned potential, ±2 kJ/mol)

barrier in kJ/mol
O=C(Br)C=[N+]([O-])[O-] | O=C1[CH-][N+](=O)O1.[Br-] | 89
C/C(O)=C(\N)Br.O[C@H]1N[C@H]1F | CC(O)=C=N.O[C@H]1[NH2+][C@H]1F.[Br-] | 176
O=C(Br)C=[N+]([O-])[O-] | O=[N+]([O-])C#CO.[Br-] | 179
CCNCCBr | CC[NH+]1CC1.[Br-] | 228